Computed reactant, transition state and product (gas phase, electronic energies; ±0.5 kcal/mol)

CC(=O)OC(C=O)Cc1ccccc1 → CC(=O)O.O=C/C=C\c1ccccc1 (loss of acetic acid)

Start (Å)
C -2.8 1.8 0.9
C -1.5 1.6 1.4
O -0.8 2.5 1.9
O -1.1 0.3 1.3
C 0.2 0.0 1.8
C 1.3 0.4 0.9
C 0.2 -1.5 2.2
O -0.7 -2.2 2.1
C 1.1 -0.1 -0.5
C 1.6 -1.4 -0.8
C 1.4 -1.9 -2.1
C 0.7 -1.2 -3.1
C 0.3 0.1 -2.8
C 0.5 0.6 -1.5
H -3.6 1.2 1.4
H -3.1 2.8 0.9
H -2.9 1.4 -0.2
H 0.4 0.6 2.8
H 1.4 1.5 0.8
H 2.3 0.1 1.3
H 1.2 -1.8 2.5
H 2.1 -2.0 -0.1
H 1.7 -2.9 -2.4
H 0.6 -1.6 -4.1
H -0.2 0.7 -3.5
H 0.2 1.6 -1.3

Saddle point (Å), 55.2 kcal/mol above the start
C -2.9 1.8 1.2
C -1.5 1.6 1.6
O -0.6 2.3 1.0
O -1.1 0.7 2.4
C 0.4 -0.2 1.9
C 1.2 0.4 0.9
C -0.3 -1.5 1.6
O -1.2 -1.7 0.9
C 1.2 -0.1 -0.5
C 1.8 -1.3 -0.8
C 1.8 -1.8 -2.1
C 1.2 -1.2 -3.1
C 0.5 0.0 -2.8
C 0.5 0.5 -1.5
H -3.5 1.2 1.9
H -3.2 2.8 1.3
H -3.1 1.5 0.2
H 0.8 -0.2 2.9
H 0.4 1.5 0.9
H 2.1 0.9 1.2
H 0.2 -2.4 2.2
H 2.3 -1.9 -0.0
H 2.3 -2.8 -2.3
H 1.2 -1.5 -4.1
H 0.0 0.6 -3.6
H 0.0 1.5 -1.3

Product (Å), 6.7 kcal/mol from the start
C -3.7 0.4 0.5
C -2.3 0.1 0.5
O -1.8 -0.0 -0.8
O -1.6 -0.1 1.5
C 1.5 -0.1 2.4
C 1.8 0.6 1.3
C 0.8 -1.4 2.5
O 0.9 -2.4 1.8
C 1.6 0.3 -0.1
C 1.4 -0.9 -0.7
C 1.2 -1.1 -2.1
C 1.0 0.1 -2.9
C 1.2 1.3 -2.3
C 1.4 1.5 -0.9
H -4.1 0.3 1.5
H -3.8 1.5 0.2
H -4.3 -0.2 -0.2
H 1.7 0.3 3.3
H -0.9 -0.2 -0.7
H 2.3 1.5 1.5
H 0.1 -1.5 3.4
H 1.6 -1.8 -0.1
H 1.1 -2.0 -2.5
H 0.8 -0.0 -3.9
H 1.1 2.2 -2.9
H 1.6 2.4 -0.5

Bond lengths, start to saddle to product (Å; atoms in order): O4-C5 1.42, 1.90, 3.24; C6-H19 1.09, 1.33, 3.47; O3-H19 2.62, 1.26, 0.97


CNC(F)C(N)N → C/N=C/C(N)N.F (loss of hydrogen fluoride)

Start (Å)
C 0.9 -1.2 1.8
N 0.0 -0.5 0.9
C 0.7 0.0 -0.2
F 1.2 -1.0 -1.0
C -0.3 0.7 -1.1
N -1.4 -0.2 -1.4
N -1.0 1.9 -0.5
H 1.4 -2.1 1.4
H 1.7 -0.6 2.2
H 0.4 -1.5 2.7
H -0.8 -1.1 0.7
H 1.5 0.7 0.1
H 0.2 1.1 -2.0
H -1.0 -0.9 -2.0
H -2.1 0.3 -1.9
H -1.3 1.6 0.5
H -0.3 2.6 -0.4

Saddle point (Å), 36.7 kcal/mol above the start
C 1.1 -1.4 1.7
N 0.2 -0.7 0.8
C 0.5 0.3 0.1
F 0.5 -1.7 -1.4
C -0.4 0.9 -0.9
N -1.4 -0.1 -1.2
N -1.0 2.2 -0.5
H 1.4 -2.3 1.1
H 1.9 -0.8 1.9
H 0.5 -1.7 2.6
H -0.6 -1.1 0.4
H 1.5 0.8 0.3
H 0.2 1.1 -1.8
H -0.9 -0.9 -1.6
H -2.1 0.3 -1.8
H -1.5 2.0 0.4
H -0.3 2.9 -0.4

Product (Å), 4.7 kcal/mol from the start
C 1.4 -1.4 1.5
N 0.5 -0.9 0.5
C 0.5 0.4 0.2
F -0.8 -2.7 -0.8
C -0.4 1.0 -0.9
N -1.6 0.2 -1.0
N -0.8 2.3 -0.5
H 2.0 -2.2 1.0
H 2.1 -0.6 1.8
H 0.9 -1.8 2.3
H -0.4 -2.1 -0.3
H 1.2 1.0 0.6
H 0.2 1.1 -1.8
H -1.5 -0.7 -1.2
H -2.2 0.7 -1.7
H -1.3 2.3 0.4
H -0.0 3.0 -0.4

Changing bonds at start, saddle and product (Å; atoms numbered as listed): N2-H11 1.01, 1.02, 1.63; C3-F4 1.43, 2.56, 3.48; F4-H11 2.64, 2.28, 0.96